Easiest reactions found, calculated (gas phase, no zero-point energy; reactants and products apart; machine-learned potential, ±0.8 kcal/mol)

Start: N#C[SiH2]Cl.Nc1ccccc1

| product | barrier (kcal/mol) | reaction energy (kcal/mol) | kind |
|---|---|---|---|
| N#C[Si@@H](Cl)[C@H]1C=C[C@H](N)C=C1 | 37.4 | +4.7 | addition |
| N#C[Si@@H](Cl)[C@@H]1C=CCC=C1N | 39.6 | -1.4 | addition |
| N[C@]12C=C[C@H](C=C1)C([SiH2]Cl)=N2 | 41.9 | +29.1 | [4+2] cycloaddition |
| N#C[Si@@H](Cl)[C@H]1C=CCC(N)=C1 | 42.9 | -2.4 | addition |
| NC1=C[C@@H]2C=C[C@H]1C([SiH2]Cl)=N2 | 43.9 | +29.0 | [4+2] cycloaddition |
| NC1=C[C@@H]2C=C[C@H]1N=C2[SiH2]Cl | 45.2 | +29.1 | [4+2] cycloaddition |
| N=C1C=CC=CC1C(=N)[SiH2]Cl | 46.4 | +27.5 | addition |
| Cl[SiH2]Nc1ccccc1.[C-]#[NH+] | 56.6 | +6.9 |  |
| N=C(Nc1ccccc1)[SiH2]Cl | 58.1 | -4.0 | addition |
| N=C1C=CC=CC1/N=C/[SiH2]Cl | 58.4 | +36.6 | addition |